Computed activation energies (electronic energies, gas phase; relative to separate molecules; ±3 kJ/mol)

reaction, barrier (kJ/mol)
COC1SCC(/N=C\O)=C1S>>CO[C@@H]1SC/C(=N/C=O)[C@@H]1S,125
COC1SCC(/N=C\O)=C1S>>COC1SC/C(=N/CO)C1=S,157
COC1SCC(/N=C\O)=C1S>>CO[C@@H]1SC/C(=N/C=O)[C@H]1S,182
COC1SCC(/N=C\O)=C1S>>COC(SC)C(S)=C=NC=O,293
NC(=S)C(=O)S.OC(O)(O)S>>NC(S)(SC(O)(O)O)C(=O)S,113
NC(=S)C(=O)S.OC(O)(O)S>>NC(=S)C(O)(S)SC(O)(O)O,149
NC(=S)C(=O)S.OC(O)(O)S>>N/C(SSC(O)(O)O)=C(\O)S,189
CO[C@@H]1O[C@@]1(S)C(C)=O>>COC(O)C(=S)C(C)=O,158
CO[C@@H]1O[C@@]1(S)C(C)=O>>COC(=O)C(S)C(C)=O,180